Calculated reaction energies (electronic energies, gas phase; reactants and products apart; ±3 kJ/mol)

product, reaction energy (kJ/mol)

From C=C[C@@H]1PC=C(Cl)[C@]1(C)N
C=C[C@@H]1P=C[C-](Cl)[C@]1(C)[NH3+]	127
C/C=C/P/C=C(/Cl)C(C)=N	45
C[C@@H]1[C@@H]2P1C=C(Cl)[C@]2(C)N	-40
C=C[C@@H]1PC[C@]2(Cl)N[C@]12C	27
C=C[C@@H]1P=C[C@@H](Cl)[C@]1(C)N	-2

* * *

From CC(Cl)C(=S)S.CC1=CC1=S
C[C@@H]1C(=S)[C@H]1SC(=S)[C@@H](C)Cl	-101
CC1=C2SS[C@@](S)([C@H](C)Cl)[C@H]12	-57
C/C(Cl)=C(/S)S[C@@H]1C(=S)[C@H]1C	-73
C=C1C(=S)[C@@H]1S[C@H](S)[C@@H](C)Cl	-20
CC1=C[C@@H]1SSC(=S)[C@@H](C)Cl	-63

* * *

From CC1=NN(S)CC1(C)S
CC1=[NH+]N([S-])CC1(C)S	101
C=C1CN(S)N=C1C.S	88
C=C1NN(S)CC1(C)S	68
CC(=S)/C(C)=N\N(C)S	90